[1,3] hydrogen shift: 8 computed examples (gas phase, electronic energies; closed-shell steps only; ±0.7 kcal/mol)

reaction energy, barrier in kcal/mol
COC(=O)CC(C)OP(=O)(O)O | CO/C(O)=C\C(C)OP(=O)(O)O | 31 | 81
Nc1cnco1 | N=C1CN=CO1 | 2 | 80
CC(CC(N)=O)P(=O)(O)O | CC(CC(N)=O)=P(O)(O)O | 42 | 64
COP(=O)(OC)C(C)CNC(C)=O | COP(=O)(OC)C(C)C/N=C(\C)O | 15 | 48
C[C@H]1N[C@H](S)CC(S)=C1N | C[C@H]1[NH2+][C@H]([S-])CC(S)=C1N | 20 | 34
C=C(NC)N[SiH3] | C/N=C(/C)N[SiH3] | -9 | 53
CC(=O)NCC(C)ON=O | C/C(O)=N\CC(C)ON=O | 14 | 48
C=C(O)/C(Cl)=C/NO | CC(=O)/C(Cl)=C/NO | -12 | 58